Calculated reactions (electronic energies, gas phase; relative to separate molecules; machine-learned potential)

C=C=CC(C)/C=C/C
  C=C1[C@H]2[C@@H](C)[C@H]2[C@@H]1C   barrier 156 ± 2 kJ/mol
  C=C1[C@H]2[C@H](C)[C@H]2[C@@H]1C   barrier 157 ± 2 kJ/mol

S=NC12CCN(C1)N2S
  C1CN2CC1=NS[SH]=N2   barrier 26 ± 9 kJ/mol
  [S-]/N=C1\CC/[N+](=N/S)C1   barrier 69 ± 9 kJ/mol
  C1CC23CN1N2SSN3   barrier 144 ± 9 kJ/mol

C/N=C/C(=O)F.N=CC1CO1
  C=N[C@H](C(=O)F)[C@@H](N)[C@H]1CO1   barrier 117 ± 3 kJ/mol
  CNC(N/C=C1/CO1)C(=O)F   barrier 164 ± 3 kJ/mol
  CN[C@H](C(=O)F)[C@]1(C=N)CO1   barrier 368 ± 3 kJ/mol

CC/C=N/OC(C)(C)N
  CC(C)=N.CC/C=N/O   barrier 206 ± 3 kJ/mol
  CC(C)=N.CCCN=O   barrier 223 ± 3 kJ/mol
  C=C(C)N.CCCN=O   barrier 247 ± 3 kJ/mol
  C.CC/C=N/OC(C)=N   barrier 421 ± 3 kJ/mol

S=C1CCCSS1
  S=CCCC(=S)S   barrier 229 ± 2 kJ/mol
  SC1=CCCSS1   barrier 238 ± 2 kJ/mol

C=C(S)N(N)/C=C/C
  C=C([S-])/[N+](N)=C\CC   barrier 96 ± 2 kJ/mol
  C=C([S-])[NH+](N)/C=C/C   barrier 126 ± 2 kJ/mol
  CC1[CH-][N+](N)=C(S)C1   barrier 176 ± 3 kJ/mol
  C#CS.CC/C=N/N   barrier 284 ± 3 kJ/mol
  C=C[C@H]1N(N)[C@]1(C)S   barrier 289 ± 2 kJ/mol

C/C(S)=C1/CP1.CC1=NS1
  CC(=S)[C@]1([C@]2(C)NS2)CP1   barrier 83 ± 3 kJ/mol
  CC(=S)[C@]1(N2S[C@@H]2C)CP1   barrier 115 ± 3 kJ/mol

C[C@H](S)[C@H](C)CN=N
  C[C@H]([S-])[C@H](C)C[NH+]=N   barrier 125 ± 2 kJ/mol
  CC(=[SH+])C(C)C[N-]N   barrier 236 ± 3 kJ/mol
  C=CC(C)S.C=NN   barrier 257 ± 2 kJ/mol
  CC=S.CCCN=N   barrier 353 ± 2 kJ/mol